Calculated reactions, lowest barriers found (gas phase, no zero-point energy; relative to the pair in contact; products in contact; ±1 kcal/mol)

C[O-].N#Cc1ccc(CN=C=S)cc1
* CO.N#Cc1c[c-]c(CN=C=S)cc1, activation energy 6.6 kcal/mol   reaction energy +5.4 kcal/mol  (hydrogen transfer between molecules)
* CO/C([S-])=N\Cc1ccc(C#N)cc1, activation energy 8.5 kcal/mol   reaction energy -28.3 kcal/mol  (addition)
* COCc1ccc(C#N)cc1.N#C[S-], activation energy 15.4 kcal/mol   reaction energy -41.9 kcal/mol  (substitution at carbon)